Computed reactions, easiest found (gas phase, no zero-point energy; products apart, ions in contact; closed-shell steps only)

Reactions of N/C(Cl)=N\C(Cl)=C=O

| product | barrier (kJ/mol) | reaction energy (kJ/mol) | kind |
|---|---|---|---|
| Cl.N=C(Cl)N=C=C=O | 153 ± 2 | 158 ± 2 | loss of hydrogen chloride |
| O=C1NC(Cl)=NC1Cl | 177 ± 2 | -147 ± 2 |  |
| Oc1[nH]c(Cl)nc1Cl | 257 ± 2 | -115 ± 2 |  |

* * *

Reactions of CN[C@H]1C[C@](C)(CN)C1

| product | barrier (kJ/mol) | reaction energy (kJ/mol) | kind |
|---|---|---|---|
| C/N=C\CC(C)(C)CN | 368 ± 3 | -32 ± 3 |  |
| CNC(C)C/C(C)=C/N | 408 ± 3 | -34 ± 3 |  |
| C=N.CN[C@H]1C[C@@H](C)C1 | 430 ± 3 | 96 ± 3 |  |

* * *

Reactions of CCN1CC=C1C

| product | barrier (kJ/mol) | reaction energy (kJ/mol) | kind |
|---|---|---|---|
| C=C/C(C)=N/CC | 129 ± 2 | -70 ± 2 | ring opening |
| C=C.CC1=NCC1 | 222 ± 2 | 57 ± 2 | loss of ethylene |
| CC[N+]1=CC[C-]1C | 239 ± 2 | 131 ± 2 | [1,2] hydrogen shift |
| C=C.CC1=CCN1 | 306 ± 2 | 99 ± 2 | loss of ethylene |
| [CH2-]C1=CC[NH+]1CC | 320 ± 2 | 190 ± 2 | [1,3] hydrogen shift |

* * *

Reactions of O[C@@H]1C[C@@H]1C[SiH3]

| product | barrier (kJ/mol) | reaction energy (kJ/mol) | kind |
|---|---|---|---|
| C=C(CO)C[SiH3] | 290 ± 2 | -34 ± 2 |  |

* * *

Reactions of C[SiH]1CC(C(=O)Br)=C1F

| product | barrier (kJ/mol) | reaction energy (kJ/mol) | kind |
|---|---|---|---|
| C=C(C(=O)Br)/C(F)=[SiH]\C | 183 ± 3 | 122 ± 3 | ring opening |
| Br.C[Si]1=C(F)C(=C=O)C1 | 222 ± 3 | 233 ± 3 | loss of hydrogen bromide |
| C[Si]1=C(F)/C(=C(\O)Br)C1 | 342 ± 3 | 170 ± 3 | [1,5] hydrogen shift |
| C[SiH](F)C1=C(C(=O)Br)C1 | 344 ± 3 | -84 ± 3 |  |

* * *

Reactions of CCN(C)[SiH](O)OC

| product | barrier (kJ/mol) | reaction energy (kJ/mol) | kind |
|---|---|---|---|
| C=C.CN[SiH](O)OC | 317 ± 2 | 85 ± 2 | loss of ethylene |
| C.CCN(C)[Si](=O)O | 341 ± 2 | 32 ± 2 | loss of methane |
| C=NCC.CO[SiH2]O | 359 ± 2 | 184 ± 2 |  |
| CCCN(C)[SiH](O)O | 449 ± 2 | -55 ± 2 |  |

* * *

Reactions of COC[N+]#CCNC(C)=O

| product | barrier (kJ/mol) | reaction energy (kJ/mol) | kind |
|---|---|---|---|
| C=O.CO/C(C)=[NH+]\CC#N | 232 ± 3 | -1 ± 3 | loss of formaldehyde |

* * *

Reactions of BP1CCC1C=C

| product | barrier (kJ/mol) | reaction energy (kJ/mol) | kind |
|---|---|---|---|
| C=CC1BPCC1 | 104 ± 9 | -81 ± 2 |  |
| B=PCC/C=C/C | 201 ± 2 | 49 ± 2 |  |